[1,2] hydrogen shift: 10 computed examples (gas phase, electronic energies; closed-shell steps only; ±3 kJ/mol)

(reaction energy; kJ/mol)
CB1CN(C)C1 | C[BH-]1C=[N+](C)C1 | 18
NCC1OCC/C1=N/S | NCC1OCC/C1=[NH+]/[S-] | 16
CO/C(CCNO)=N/C#N | CO/C(CC[NH2+][O-])=N/C#N | 86
C[C+](CO)c1ccccc1 | C/C(=C/[OH2+])c1ccccc1 | 49
CCC1(F)CN=C(C(=S)Cl)S1 | CCC1(F)C=[NH+]/C(=C(\[S-])Cl)S1 | 42
CNN(C)/C=C/C=N\N | CNN(C)/C=C/[CH-][NH+]=N | 86
CC/C=C1/C=NN=C1N | CC/C=C1/[C]NN=C1N | 113
FCC1CCC=NN1 | FCC1CC[C]NN1 | 173
C1=NC=NSC12CO2 | [C]1N=CC2(CO2)SN1 | 173
C=NO[C@](C)([C@H](C)N)N(C)O | [CH]NO[C@](C)([C@H](C)N)N(C)O | 180